Calculated relative energies of isomers, kcal/mol (gas phase, electronic energies; best shapes found; machine-learned potential, ±0.7 kcal/mol)

C[C@@H]1N[C@H](C)[C@@H]2S[SiH2][C@@]12C < C[C@@H]1N[C@H](C)C(=S)[C@@]1(C)[SiH3] < C/C=N/[C@H](C)C(=S)[C@@H](C)[SiH3] < CC1=[NH+][C@H](C)[C@H]([S-])[C@@]1(C)[SiH3] < C=CN[C@@H](C)[C@](C)([SiH3])C=S < C[C@@H]1N2[C@H](C)[C@]2(S)[C@@]1(C)[SiH3]
0.0, 3.4, 13.9, 24.0, 25.5, 45.8

C=C[C@@]1([C@@H](C)[C@@H](C)Br)CCS1 < C=C[C@@]1(SCC)C[C@@H](Br)[C@@H]1C < C=C=C(SCC)[C@@H](C)[C@@H](C)Br
0.0, 3.5, 9.3